Isomers by computed energy, kcal/mol (electronic energies, gas phase; best shapes found; ±0.4 kcal/mol)

O=C1CCCN1 < C=CCC(N)=O < N=C1CCCO1 < C=CCC(=N)O < C=C/C=C(/N)O < CC1CC(O)=N1
0.0, 12.9, 16.7, 24.0, 31.6, 32.1

CC1CC=NC1=S < N=CCC1CC1=S < C1=C2SNCCC12 < C=CNSC1=CC1
0.0, 38.5, 58.2, 67.5